Easiest reactions found, calculated (gas phase, electronic energies; reactants and products apart; closed-shell steps only)

From C#[N+][O-].OCc1ccco1

| product | reaction energy (kJ/mol) | barrier (kJ/mol) | kind |
|---|---|---|---|
| OC[C@@]12C=NO[C@@H]1C=CO2 | -133 ± 3 | 66 ± 3 | [3+2] cycloaddition |
| O/N=C\OCc1ccco1 | -110 ± 3 | 109 ± 3 | addition |
| [O-][N+]1=C[C@@]2(CO)C=C[C@@H]1O2 | -5 ± 3 | 121 ± 3 | [4+2] cycloaddition |
| [O-][N+]#C[C@@H]1C=C[C@@H](CO)O1 | -22 ± 3 | 159 ± 3 | addition |

---

From C/C=C(/C)C(C)(N)C=S

| product | reaction energy (kJ/mol) | barrier (kJ/mol) | kind |
|---|---|---|---|
| C=C[C@@]1(C)SC[C@]1(C)N | -27 ± 3 | 188 ± 9 |  |
| C=C1[C@@H](C)SC[C@@]1(C)N | -88 ± 3 | 220 ± 9 |  |
| C/C(N)=C/S.C=C=CC | 109 ± 3 | 236 ± 3 |  |
| C/C=C(/C)C(=N)CCS | -39 ± 3 | 270 ± 3 |  |
| C=C(C=S)/C(C)=C\C.N | 45 ± 3 | 318 ± 3 | loss of ammonia |

---

From C=COC.CC(C)(C)CO

| product | reaction energy (kJ/mol) | barrier (kJ/mol) | kind |
|---|---|---|---|
| COCCOCC(C)(C)C | -46 ± 2 | 262 ± 2 | addition |
| C=CCC(C)(C)CO.CO | -12 ± 2 | 426 ± 2 |  |